Computed reactions, easiest found (electronic energies, gas phase; relative to separate molecules; products apart, ions in contact; closed-shell steps only)

Start: FC(F)(F)OC1CCCO1

| product | barrier (kJ/mol) | reaction energy (kJ/mol) |
|---|---|---|
| FC1CCCO1.O=C(F)F | 165 ± 3 | 37 ± 3 |
| FC(F)(F)OC1CCOC1 | 290 ± 3 | 33 ± 3 |
| C=CCC(O)OC(F)(F)F | 367 ± 3 | 37 ± 3 |
| CCCC(=O)OC(F)(F)F | 376 ± 9 | -50 ± 3 |
| OCC/C=C\OC(F)(F)F | 378 ± 3 | 72 ± 3 |

Start: ClCC1CCCO1

| product | barrier (kJ/mol) | reaction energy (kJ/mol) |
|---|---|---|
| ClC1CCCOC1 | 237 ± 2 | -14 ± 2 |
| C=C1CCCO1.Cl | 264 ± 2 | 58 ± 2 |
| OCCC/C=C\Cl | 290 ± 2 | 49 ± 2 |
| OCCC/C=C/Cl | 290 ± 2 | 52 ± 2 |
| C1=COCCC1.Cl | 299 ± 2 | 54 ± 2 |
| C=CCC(O)CCl | 354 ± 2 | 40 ± 2 |
| OCC/C=C/CCl | 363 ± 2 | 47 ± 2 |
| OCC/C=C\CCl | 365 ± 2 | 48 ± 2 |
| CCCC(=O)CCl | 369 ± 9 | -15 ± 2 |

Start: CSC(C)(O)N(C)CC(C)C

| product | barrier (kJ/mol) | reaction energy (kJ/mol) |
|---|---|---|
| CC(=O)N(C)CC(C)C.CS | 88 ± 3 | -27 ± 3 |
| C.CSC(=O)N(C)CC(C)C | 286 ± 3 | -56 ± 3 |
| C/C(O)=N/CC(C)C.CSC | 340 ± 3 | 7 ± 3 |

Start: CN/N=C(F)/N=N\F

| product | barrier (kJ/mol) | reaction energy (kJ/mol) |
|---|---|---|
| CNN=C(F)F.N#N | 111 ± 3 | -337 ± 2 |
| CNN1C(F)=NN1F | 193 ± 2 | 144 ± 2 |

Start: CCN(N)C(N)Cl

| product | barrier (kJ/mol) | reaction energy (kJ/mol) |
|---|---|---|
| CCN(N)C=[NH2+].[Cl-] | 36 ± 2 | 5 ± 2 |
| CC/N=C(\N)Cl.N | 311 ± 2 | -55 ± 2 |

Start: COC1(C)SCS1

| product | barrier (kJ/mol) | reaction energy (kJ/mol) |
|---|---|---|
| C=S.COC(C)=S | 158 ± 2 | 75 ± 2 |
| C=C1SCS1.CO | 295 ± 2 | 88 ± 2 |
| CSCSC(C)=O | 296 ± 2 | -86 ± 2 |

Start: O=C1CONCN1

| product | barrier (kJ/mol) | reaction energy (kJ/mol) |
|---|---|---|
| OC1=NCNOC1 | 188 ± 2 | 34 ± 2 |
| C=NOCC(=N)O | 230 ± 2 | 50 ± 2 |
| NCNC(=O)C=O | 254 ± 9 | -150 ± 2 |
| C=NOCC(N)=O | 261 ± 2 | -2 ± 2 |
| OC1=CONCN1 | 297 ± 2 | 99 ± 2 |
| C=C(O)NCN=O | 298 ± 2 | 136 ± 2 |
| NC1NC(=O)CO1 | 299 ± 2 | -179 ± 2 |

Start: N=CC/C(Cl)=C\Br

| product | barrier (kJ/mol) | reaction energy (kJ/mol) |
|---|---|---|
| C#N.C=C(Cl)CBr | 178 ± 2 | 31 ± 2 |
| Br.ClC1=CN=CC1 | 195 ± 2 | 5 ± 2 |
| C=C(Cl)C(Br)C=N | 304 ± 2 | -4 ± 2 |
| Cl.N=CC=C=CBr | 307 ± 2 | 118 ± 2 |
| Cl.N=CCC#CBr | 334 ± 2 | 147 ± 2 |
| Cl[C@H]1CC=N[C@H]1Br | 388 ± 2 | -63 ± 2 |
| ClC1(CBr)CC=N1 | 392 ± 2 | 20 ± 2 |
| C#N.C/C(Cl)=C\Br | 401 ± 3 | 27 ± 2 |

Start: C/C(N)=C/C=N.C=C=C(F)F

| product | barrier (kJ/mol) | reaction energy (kJ/mol) |
|---|---|---|
| C=C1NC=CC(C)(N)C1(F)F | 118 ± 3 | -234 ± 3 |

Start: CCCCCCC(=O)SN

| product | barrier (kJ/mol) | reaction energy (kJ/mol) |
|---|---|---|
| CCCCCCC(=O)[NH2+][S-] | 154 ± 3 | 97 ± 3 |
| CCCCCCC1(O)NS1 | 281 ± 3 | 91 ± 3 |
| CCCCC/C=C(/O)SN | 298 ± 3 | 74 ± 3 |
| CCCCCCC([O-])=[SH]#[NH+] | 351 ± 3 | 212 ± 3 |

Start: C/C(C=O)=C/CO

| product | barrier (kJ/mol) | reaction energy (kJ/mol) |
|---|---|---|
| CC(=C/O)/C=C/O | 136 ± 1 | 7 ± 1 |
| CC(/C=C\O)=C/O | 148 ± 1 | -3 ± 1 |
| C/C(=C/O)C1CO1 | 154 ± 1 | 66 ± 1 |
| CC1=CCOC1O | 156 ± 1 | -31 ± 1 |
| C=C=C(C)C=O.O | 315 ± 1 | 79 ± 1 |
| C=CC(C)=C=O.O | 340 ± 8 | 41 ± 1 |
| C=C(C)C=O.C=O | 402 ± 1 | 69 ± 1 |

Start: CCC(S)C(=O)Cl

| product | barrier (kJ/mol) | reaction energy (kJ/mol) |
|---|---|---|
| CCC1SC1=O.Cl | 157 ± 2 | 98 ± 2 |
| CCC(S)=C=O.Cl | 188 ± 2 | 113 ± 2 |
| CCC(Cl)C(=O)S | 275 ± 2 | 4 ± 2 |